Loss of ketene, calculated (electronic energies, gas phase; products apart; closed-shell steps only; ±0.6 kcal/mol)

(barrier, reaction energy; kcal/mol)
C=C(F)OC(C)=O | C=C=O.CC(=O)F | 47.8 | 7.3
C=C(O)NCSC | C=C=O.CSCN | 37.8 | 15.8
C#COC(S)(S)/N=C(\F)P | C=C=O.FC(=P)N=C(S)S | 32.6 | -27.6
C=CC(N)C(=C)O | C/C=C\N.C=C=O | 47.4 | 13.8
C#COC(S)(S)/N=C(\F)P | C=C=O.F/C(P)=N\C(=S)S | 18.2 | -33.6
CC(=O)N=C=C(C)Br | C=C=O.CC(Br)C#N | 46.0 | 4.1
C=C=N[C@](N)(OC=C)[C@H](O)Br | C=C/N=C(\N)C(O)Br.C=C=O | 40.8 | -9.3
C=CC(N)C(=C)O | C=C=O.C=CCN | 96.4 | 20.3
C#COCN(O)C#C | C#C[N+](=C)[O-].C=C=O | 21.5 | -10.7